Easiest reactions found, calculated (gas phase, electronic energies; relative to separate molecules; products apart, ions in contact; closed-shell steps only; from a machine-learned potential)

Reactions of C=C(CCC)C(=C=O)C(C)O
1. CC=O.CCCC(C)=C=C=O; barrier 44.6 ± 0.5 kcal/mol, reaction energy +25.6 ± 0.4 kcal/mol  (loss of acetaldehyde)
2. C=C(CCC)/C(C=O)=C(/C)O; barrier 50.8 ± 0.5 kcal/mol, reaction energy -9.8 ± 0.4 kcal/mol  ([1,3] hydrogen shift)
3. CC[C@@H]1C/C1=C(/C=O)[C@@H](C)O; barrier 58.8 ± 2.0 kcal/mol, reaction energy +11.8 ± 0.4 kcal/mol


Reactions of CN[C@@]1(C)CO[C@@H]1N
1. C=O.CN/C(C)=C/N; barrier 44.9 ± 0.6 kcal/mol, reaction energy +15.6 ± 0.6 kcal/mol  (retro-[2+2] cycloaddition)
2. CNC(C)(C=N)CO; barrier 47.2 ± 0.6 kcal/mol, reaction energy -8.0 ± 0.6 kcal/mol


Reactions of C=C(N=O)C(C)CN
1. CC1C[NH2+]C/C1=N\[O-]; barrier 29.2 ± 0.6 kcal/mol, reaction energy +24.2 ± 0.6 kcal/mol  (ring closure (ring of 5))
2. CC(CN)C1=NOC1; barrier 37.1 ± 0.6 kcal/mol, reaction energy -2.8 ± 0.6 kcal/mol  (ring closure (ring of 4))
3. C=C1C(C)CNN1O; barrier 41.2 ± 0.6 kcal/mol, reaction energy +2.6 ± 0.6 kcal/mol
4. C=C([N-]O)C(C)C=[NH2+]; barrier 44.5 ± 2.1 kcal/mol, reaction energy +36.1 ± 2.1 kcal/mol  ([1,5] hydrogen shift)


Reactions of CSSC1CN(C)C1=O
1. C=CSSC.CN=C=O; barrier 61.6 ± 0.6 kcal/mol, reaction energy +16.3 ± 0.6 kcal/mol  (retro-[2+2] cycloaddition)
2. CN1CC(=S)C1=O.CS; barrier 68.3 ± 0.6 kcal/mol, reaction energy +32.2 ± 0.6 kcal/mol  (loss of methanethiol)
3. C=NC.CSSC=C=O; barrier 69.9 ± 2.1 kcal/mol, reaction energy +40.8 ± 0.6 kcal/mol  (retro-[2+2] cycloaddition)
4. CN1C[C@@H]2SSC[C@@]21O; barrier 77.1 ± 0.6 kcal/mol, reaction energy +13.7 ± 0.7 kcal/mol
5. CNCC(=C=O)SSC; barrier 81.9 ± 0.7 kcal/mol, reaction energy +18.6 ± 0.6 kcal/mol
6. C=NCC(C=O)SSC; barrier 82.9 ± 0.7 kcal/mol, reaction energy +19.6 ± 0.6 kcal/mol
7. CSSC1=C(O)N(C)C1; barrier 86.2 ± 0.6 kcal/mol, reaction energy +30.3 ± 0.6 kcal/mol  ([1,3] hydrogen shift)
8. C/N=C/C(C=O)SSC; barrier 107.5 ± 0.6 kcal/mol, reaction energy +16.2 ± 0.6 kcal/mol


Reactions of CC1=C(N)CS1.S=C1CP2OC12
1. C=C1SC[C@@]1(N)S[C@@H]1CP2O[C@@H]12; barrier 21.7 ± 0.8 kcal/mol, reaction energy -17.0 ± 0.8 kcal/mol  (addition)
2. C[C@@H]1SC[C@@]1(N)SC1=CP2O[C@@H]12; barrier 27.7 ± 0.8 kcal/mol, reaction energy -7.2 ± 0.8 kcal/mol  (addition)
3. CC1=C(NS[C@@H]2CP3O[C@@H]23)CS1; barrier 50.6 ± 0.8 kcal/mol, reaction energy -7.4 ± 0.8 kcal/mol  (addition)


Reactions of O=C([O-])/C=C(/Cl)C(=O)O
1. O=C1C=C(O)C(=O)O1.[Cl-]; barrier 27.7 ± 0.6 kcal/mol, reaction energy -28.1 ± 0.6 kcal/mol  (loss of chloride)
2. C#CC(=O)O.O=C=O.[Cl-]; barrier 29.0 ± 0.6 kcal/mol, reaction energy -3.6 ± 0.7 kcal/mol


Reactions of S/C=C\OCCl
1. O/C=C\SCCl; barrier 54.5 ± 2.0 kcal/mol, reaction energy -12.6 ± 0.4 kcal/mol
2. C=O.S/C=C\Cl; barrier 69.1 ± 0.4 kcal/mol, reaction energy +10.0 ± 0.4 kcal/mol  (loss of formaldehyde)
3. S=CCOCCl; barrier 77.9 ± 0.4 kcal/mol, reaction energy -0.4 ± 0.4 kcal/mol


Reactions of C#CC(CC)N=O
1. CCc1ccon1; barrier 35.5 ± 0.5 kcal/mol, reaction energy -63.7 ± 0.5 kcal/mol
2. C#C/C=N/O.C=C; barrier 47.0 ± 0.5 kcal/mol, reaction energy +11.6 ± 0.5 kcal/mol  (loss of ethylene)
3. C=C.C=C=CN=O; barrier 56.7 ± 0.5 kcal/mol, reaction energy +23.6 ± 0.5 kcal/mol  (loss of ethylene)
4. C#C/C(CC)=N/O; barrier 61.8 ± 0.5 kcal/mol, reaction energy -18.4 ± 0.5 kcal/mol  ([1,3] hydrogen shift)